Calculated reaction path (gas phase, no zero-point energy; ±0.7 kcal/mol)

C=C(C)C(Cl)/C(O)=C/C → CC1=C[C@](O)(Cl)[C@@H](C)C1

20
reactant, positions in Å
C -0.472 -0.355 -1.859
C 0.350 0.607 -1.431
C 0.935 1.646 -2.340
C 0.764 0.697 0.020
Cl 2.472 0.166 0.155
C -0.153 -0.034 0.962
O -1.422 0.501 0.970
C 0.161 -1.040 1.773
C -0.814 -1.706 2.690
H -0.859 -1.108 -1.186
H -0.753 -0.415 -2.900
H 2.023 1.614 -2.298
H 0.627 2.646 -2.031
H 0.619 1.486 -3.367
H 0.781 1.748 0.316
H -1.632 0.797 0.079
H 1.188 -1.371 1.779
H -0.818 -2.785 2.528
H -1.820 -1.325 2.537
H -0.540 -1.541 3.733

20
transition state, 48 kcal/mol above the reactant
C -0.451 -0.634 -1.239
C 0.256 0.575 -1.195
C 1.182 0.999 -2.283
C 0.179 1.285 0.016
Cl 2.601 1.339 0.713
C -0.343 0.481 1.046
O -0.998 0.948 2.118
C -0.162 -0.903 0.929
C -0.936 -1.862 1.768
H -1.477 -0.706 -0.917
H -0.144 -1.393 -1.952
H 2.191 1.040 -1.866
H 0.929 2.007 -2.613
H 1.135 0.332 -3.139
H 0.302 2.352 0.111
H -1.081 1.903 2.054
H 0.816 -1.209 0.582
H -0.927 -2.856 1.327
H -1.964 -1.537 1.914
H -0.467 -1.933 2.751

20
product, -21 kcal/mol relative to the reactant
C 0.482 -0.893 -0.704
C 0.263 0.561 -1.035
C 0.125 1.037 -2.439
C 0.281 1.305 0.074
Cl 2.295 0.604 1.725
C 0.506 0.459 1.285
O -0.235 0.780 2.408
C 0.222 -0.974 0.809
C -1.225 -1.366 1.089
H -0.184 -1.551 -1.264
H 1.508 -1.176 -0.954
H 1.028 0.807 -3.007
H -0.045 2.111 -2.483
H -0.703 0.531 -2.936
H 0.209 2.382 0.127
H -0.022 1.682 2.665
H 0.893 -1.670 1.309
H -1.407 -2.370 0.708
H -1.913 -0.680 0.594
H -1.441 -1.353 2.153

Changing bonds at start, saddle and product (Å; atoms numbered as listed): C4–Cl5 1.79, 2.52, 2.70; C1–C8 3.75, 2.20, 1.54; Cl5–C6 2.75, 3.09, 1.85